Calculated reactions, lowest barriers found (gas phase, electronic energies; products apart; closed-shell steps only; from a machine-learned potential)

{"reactant": "C/N=C1/COCC=N1", "reactions_kj_mol": [{"product": "CNC1=COCC=N1", "reaction_energy": 15, "barrier": 283, "error": 2, "type": "[1,3] hydrogen shift"}, {"product": "CNC1=NC=COC1", "reaction_energy": -33, "barrier": 305, "error": 2, "type": "[1,5] hydrogen shift"}, {"product": "C=NC1=NCCOC1", "reaction_energy": 2, "barrier": 323, "error": 3, "type": "[1,5] hydrogen shift"}, {"product": "C=C1N=CCON1C", "reaction_energy": 141, "barrier": 342, "error": 9, "type": "[1,3] shift of a group"}]}

{"reactant": "C/C=C/CC(C)(F)COC", "reactions_kj_mol": [{"product": "C/C=C/C=C(\\C)COC.F", "reaction_energy": 54, "barrier": 245, "error": 3, "type": "loss of hydrogen fluoride"}, {"product": "C=C(C/C=C/C)COC.F", "reaction_energy": 81, "barrier": 256, "error": 3, "type": "loss of hydrogen fluoride"}, {"product": "C/C=C/C/C(C)=C\\OC.F", "reaction_energy": 63, "barrier": 258, "error": 3, "type": "loss of hydrogen fluoride"}, {"product": "C=C(F)COC.C=CCC", "reaction_energy": 132, "barrier": 281, "error": 3}, {"product": "C.C/C=C/CC(C)(F)C=O", "reaction_energy": 4, "barrier": 381, "error": 9, "type": "loss of methane"}, {"product": "CO[C@H]1C[C@](C)(F)C[C@H]1C", "reaction_energy": -74, "barrier": 390, "error": 9}, {"product": "C[C@H]1CC[C@](C)(F)COC1", "reaction_energy": -74, "barrier": 406, "error": 3}, {"product": "CC[C@@H]1C[C@@](F)(COC)C1", "reaction_energy": 22, "barrier": 429, "error": 3}]}